Calculated relative energies of isomers, kcal/mol (gas phase, electronic energies; best shapes found; from a machine-learned potential, ±0.6 kcal/mol)

| isomer | energy |
|---|---|
| CCSCC(=N)C(C)O | 0.0 |
| CCSC/C(N)=C(/C)O | 4.0 |
| CCSC[C@]1(N)O[C@H]1C | 13.0 |

| isomer | energy |
|---|---|
| CSCNC=[NH2+] | 0.0 |
| CS/C=[NH+]/CN | 11.6 |
| CS/C=N/C[NH3+] | 19.7 |
| NC[NH2+]C1CS1 | 22.3 |

| isomer | energy |
|---|---|
| C=C1[C@H](CC)CO[C@@H]1C | 0.0 |
| C=C(CC)C(=C)C(C)O | 7.2 |
| C=C1[C@H](C)O[C@@]1(C)CC | 12.3 |
| CCC1=C(C(C)O)CC1 | 13.2 |

| isomer | energy |
|---|---|
| O=CNC/C=C/CO | 0.0 |
| C=CC(CO)OC=N | 13.8 |
| C[C@H]1OC[C@H]1OC=N | 20.4 |

| isomer | energy |
|---|---|
| CCN(C)SC(=O)OC | 0.0 |
| COC(=O)CCN(C)S | 2.3 |
| COC1(O)CCN(C)S1 | 13.9 |
| C=NCCC(O)(S)OC | 16.5 |

| isomer | energy |
|---|---|
| CC/C(C)=C1\C=C(S)[SiH2]C1 | 0.0 |
| CC/C(C)=C1/C[SiH2]C(=S)C1 | 8.7 |
| C=C(CC)[C@]12C[SiH2][C@@]1(S)C2 | 30.0 |

| isomer | energy |
|---|---|
| CCC1CCC=C1C(N)=O | 0.0 |
| C=CC/C(=C\CC)C(N)=O | 18.4 |
| CCC1C=CC/C1=C(\N)O | 24.6 |
| CC[C@H]1C=C[C@]1(C)C(N)=O | 25.1 |
| CC[C@H]1C[C@H]2C[C@@]12C(N)=O | 28.3 |
| CC[C@H]1C[C@H]2C[C@@]12C(=N)O | 39.7 |
| CC[C@H]1C[C@@H](C)[C@]12OC2=N | 54.2 |

| isomer | energy |
|---|---|
| C=C(F)/C=C/CC | 0.0 |
| C=C(/C=C/C)CF | 2.4 |
| C=C1[C@H](F)[C@H]1CC | 26.5 |

| isomer | energy |
|---|---|
| COC[Si](N)(O)OC | 0.0 |
| COCN[SiH](O)OC | 9.1 |
| COC[SiH](NO)OC | 90.3 |